Calculated relative energies of isomers, kJ/mol (electronic energies, gas phase; best shapes found)

N=C1CC=C(N)C1(S)Cl  0
C/C=C(/N)C(S)(Cl)C#N  62 ± 3
N=C1[C@@H]2C[C@]2(N)[C@]1(S)Cl  125 ± 3

---

CCC1=CCCC1(F)S  0
CCC1=C(F)SC(C)C1  11 ± 3
CC/C=C(/CC)C(F)=S  50 ± 3
C/C=C/[C@@]1(CC)S[C@@H]1F  72 ± 3
CCC1=C(F)SC1CC  76 ± 3
C/C=C\C(CC)=C(\F)S  85 ± 3
CC/C(=C(\F)S)C1CC1  122 ± 3

---

F/C(CCBr)=N/SCl  0
FS/N=C(\Cl)CCBr  28 ± 9
FC(Cl)(CCBr)N=S  92 ± 9

---

O=CN=S(=O)=O  0
O=S1N=COO1  154 ± 2
O=S=NC1OO1  244 ± 2

---

CC1(CN)COC/C1=N/Br  0
CC(C)(CN)/C(C=O)=N\Br  10 ± 3
CC1(CN)COC=C1NBr  30 ± 3

---

NC[C@H]1CO[C@H]([C@H](O)P)C1  0
CO[C@H]1C[C@@H](CN)O[C@@H]1P  34 ± 3
CO[C@@H](CCC=N)[C@H](O)P  55 ± 3
CO[C@@H](C/C=C/N)[C@H](O)P  59 ± 3